Computed reactions and their energies (electronic energies, gas phase; products apart; ±3 kJ/mol)

reaction, reaction energy (kJ/mol)
CB(N)CN(C)C(C)OO -> CB(N)CN(C)O.CC=O | -65